Computed reactions, easiest found (gas phase, no zero-point energy; reactants and products apart; closed-shell steps only; machine-learned potential)

reaction, reaction energy, barrier (kJ/mol)
CO.COCOCCC#N>>COCOCCC(=N)OC,-45 ± 3,218 ± 3
CO.COCOCCC#N>>C/N=C(\O)CCOCOC,-71 ± 3,334 ± 3
CO.COCOCCC#N>>COCOCCC(=N)CO,-31 ± 3,398 ± 3
COCOCC1CO1>>COCOCC(C)=O,-115 ± 1,271 ± 9
COCOCC1CO1>>COCOCCC=O,-89 ± 1,273 ± 8
COCOCC1CO1>>COCO/C=C\CO,-46 ± 1,284 ± 1
COCOCC1CO1>>CO[C@@H]1OC[C@@H]1CO,-67 ± 1,316 ± 8
COCOCC1CO1>>COC.O=CC1CO1,+52 ± 1,328 ± 1
C=C(C)COCOC.CN=[N+]=[N-]>>COCOCC1(C)CN(C)N=N1,-126 ± 4,116 ± 4